Calculated reactions, lowest barriers found (gas phase, electronic energies; machine-learned potential)

reaction, barrier, reaction energy (kcal/mol)
C[SiH]1CN1C1CCC1>>C[Si-]1C[NH+]1C1CCC1  46.0 ± 0.6  11.3 ± 0.6
C[SiH]1CN1C1CCC1>>C=C[C@@H](C)N1C[Si@H]1C  80.1 ± 2.1  -4.4 ± 0.6
C[SiH]1CN1C1CCC1>>C=C(CC)N1C[SiH]1C  80.5 ± 2.1  -11.7 ± 0.6